Lowest calculated barriers found (gas phase, electronic energies; reactants and products apart; from a machine-learned potential)

From B/C(Cl)=C1\CN1.CC(C)(Br)C#N

| product | barrier (eV) | reaction energy (eV) | kind |
|---|---|---|---|
| B/C(Cl)=C1\CN1C(=N)C(C)(C)Br | 2.16 ± 0.04 | -0.68 ± 0.04 | addition |

---

From CC(=O)CN1CCCO1

| product | barrier (eV) | reaction energy (eV) | kind |
|---|---|---|---|
| CC(=O)/C=N/CCCO | 2.22 ± 0.03 | -1.24 ± 0.03 |  |
| CC(=O)/C=N\CCCO | 2.28 ± 0.03 | -1.00 ± 0.03 |  |
| C1=NOCC1.C=C(C)O | 2.43 ± 0.03 | 0.68 ± 0.03 |  |
| C=NCCCOC(C)=O | 2.66 ± 0.03 | -1.57 ± 0.03 |  |
| C=C(O)CN1CCCO1 | 3.05 ± 0.03 | 0.44 ± 0.03 | [1,3] hydrogen shift |
| CC(=O)N1CCCOC1 | 3.24 ± 0.09 | -2.04 ± 0.03 |  |